Computed reactions and their energies (gas phase, no zero-point energy; products apart; closed-shell steps only; from a machine-learned potential, ±0.5 kcal/mol)

reactant: C[O:1]S(=O)(=O)[O:2][CH3:3]
product: C[O+:1](S(=O)([O-])=[O:2])[CH3:3]
bonds: broken O2–C3; formed O1–C3
reaction energy: 12 kcal/mol

reactant: O=[S:3](=O)([O:2][CH3:1])[O:4][CH3:5]
product: O=[S:3](=O)=[O:2].[CH4:1].[O:4]=[CH2:5]
bonds: broken C1–O2, S3–O4, C5–H6; formed C1–H6
reaction energy: 33 kcal/mol

reactant: CO[S:2](=O)(O[CH3:1])=[O:3]
product: CO[S:2]1(=O)([OH:3])O[CH2:1]1
bonds: broken C1–H4; formed C1–S2, O3–H4
reaction energy: 64 kcal/mol